Calculated reactions and barriers (electronic energies, gas phase; products apart; machine-learned potential)

reactant: Cl[CH:1]1[N-][N+]#C[CH2:2]1
product: Cl/[CH:1]=N/N=C=[CH2:2]
bonds: broken C1–C2
barrier: 37 ± 9 kJ/mol
reaction energy: -195 ± 9 kJ/mol

reactant: ClC1[N-][N+]#[C:2][CH2:1]1
product: ClC1N=N[CH:2]=[CH:1]1
bonds: broken C1–H3; formed C2–H3
barrier: 53 ± 9 kJ/mol
reaction energy: -285 ± 9 kJ/mol

reactant: Cl[CH:1]1C[C:2]#[N+][N-]1
product: Cl[C@@:1]12C[C@@H:2]1N=N2
bonds: broken C1–H3; formed C1–C2, C2–H3
barrier: 99 ± 9 kJ/mol
reaction energy: -104 ± 9 kJ/mol


reactant: C/C(=C(\Cl)[OH:1])[C:2](C)(N)[OH:3]
product: C/C(C(Cl)=[O:1])=[C:2](/C)N.[OH2:3]
bonds: broken O1–H4, C2–O3; formed O3–H4
barrier: 85 ± 3 kJ/mol
reaction energy: -29 ± 3 kJ/mol

reactant: C/C(=C(\Cl)[OH:1])[C:2](C)(N)[OH:3]
product: C/C(C(Cl)=[O:1])=[C:2](\C)N.[OH2:3]
bonds: broken O1–H4, C2–O3; formed O3–H4
barrier: 89 ± 3 kJ/mol
reaction energy: -44 ± 3 kJ/mol

reactant: C/C(C(C)(N)O)=[C:1](/[OH:2])[Cl:3]
product: CC(C(C)(N)O)=[C:1]=[O:2].[ClH:3]
bonds: broken C1–Cl3, O2–H4; formed Cl3–H4
barrier: 204 ± 3 kJ/mol
reaction energy: 55 ± 3 kJ/mol

reactant: C/C(=C(/O)Cl)[C:1](C)([NH2:2])[OH:3]
product: C/C(=C(/O)Cl)[C:1](C)=[NH:2].[OH2:3]
bonds: broken C1–O3, N2–H4; formed O3–H4
barrier: 231 ± 3 kJ/mol
reaction energy: 57 ± 3 kJ/mol